[1,2] shift of a group, calculated (gas phase, electronic energies; closed-shell steps only; from a machine-learned potential)

(barrier; kcal/mol)
[O-]C(O)/C=C/c1ccco1>>O=CC(O)[CH-]c1ccco1  16.9 ± 0.4
CC1=C(C)N(O)SN1>>CC1=C(C)NS(O)=N1  17.2 ± 0.6
[O-]C(O)c1ccc(C(F)(F)F)cc1>>O=CC1(O)C=C[C-](C(F)(F)F)C=C1  20.5 ± 0.9
FC1CCCBC1=S>>FC1CCC[BH-]1C#[S+]  27.1 ± 0.6
O=C1SN(Cl)N1OC#CCl>>[O-]C1=S(Cl)#[N+]N1OC#CCl  36.9 ± 2.1
CCSC(C)OS>>CCSC(C)[SH]=O  50.6 ± 2.1
C=NC(C)=C=O>>C=[N+]=C=C(C)[O-]  52.5 ± 0.4
CO/C(F)=N/SC1(S)CS1>>CO/C(F)=N/S[C-]1C[S+]1S  66.6 ± 2.1
COC1(Cl)CCP(CO)C1>>C=P1(O)CCC(Cl)(OC)C1  67.3 ± 0.8
CC1=C(N(C)C)CC1>>CC1=[C-][N+](C)(C)CC1  87.8 ± 2.1